Calculated reaction energies (electronic energies, gas phase; reactants and products apart; closed-shell steps only; ±3 kJ/mol)

reaction, reaction energy (kJ/mol)
F[C@H]1OC2=CCC[C@H]21 >> O=C=CCC/C=C\F  -42
F[C@H]1OC2=CCC[C@H]21 >> O[C@H](F)[C@H]1C#CCC1  197
F[C@H]1OC2=CCC[C@H]21 >> C/C=C\C1=CC(F)O1  10
CC(O)=C=C(NO)C(=O)CBr >> CC(=O)/C=C(/NO)C(=O)CBr  -98
CC(O)=C=C(NO)C(=O)CBr >> C/C(O)=C\C(=N\O)C(=O)CBr  -94
CC(O)=C=C(NO)C(=O)CBr >> C.O=C=C=C(NO)C(=O)CBr  43
OC1=C(F)OCOC=C1 >> O=C(F)/C(O)=C\C1CO1  -16
OC1=C(F)OCOC=C1 >> O=C/C=C(/O)C1(F)CO1  38
OC1=C(F)OCOC=C1 >> O=C1C[C@H]2OCO[C@@]12F  -10
OC1=C(F)OCOC=C1 >> OC1=C[C@H]2OCO[C@]12F  235
CN1C=CC(C)(C)C1(C)CO >> CN1[C@H]2CC(C)(C)[C@]1(C)CO2  -34
CN1C=CC(C)(C)C1(C)CO >> C=C(CO)C(C)(C)/C=C\NC  65
CN1C=CC(C)(C)C1(C)CO >> CC(C)=C[CH-]/[N+](C)=C(/C)CO  172
CN1C=CC(C)(C)C1(C)CO >> CC(C)=C[CH-]/[N+](C)=C(\C)CO  166
CN1C=CC(C)(C)C1(C)CO >> C=O.CC1N(C)C=CC1(C)C  77
ClC[C@]1(Br)C[C@@H]1Cl >> C=CC(Cl)(Br)CCl  -23
ClC[C@]1(Br)C[C@@H]1Cl >> ClC/C=C(/Br)CCl  -29
ClC[C@]1(Br)C[C@@H]1Cl >> Cl[C@@H]1C[C@@](Cl)(Br)C1  -28
ClC[C@]1(Br)C[C@@H]1Cl >> Br.Cl/C=C1/CC1Cl  125
ClC[C@]1(Br)C[C@@H]1Cl >> Cl[C@H]1CC[C@]1(Cl)Br  -23
ClC[C@]1(Br)C[C@@H]1Cl >> Br.ClCC1=CC1Cl  158
ClC[C@]1(Br)C[C@@H]1Cl >> ClC[C@@]1(Cl)C[C@H]1Br  -1
ClC[C@]1(Br)C[C@@H]1Cl >> C=C(Cl)C(Br)CCl  -44
ClC[C@]1(Br)C[C@@H]1Cl >> Cl.ClCC1(Br)C=C1  149
CC1(C)O[C@H](S)[C@H]1CN >> CC(C)(O)C(C=S)CN  -18
CC1(C)O[C@H](S)[C@H]1CN >> CC(C)=CCN.O=CS  29
CC1(C)O[C@H](S)[C@H]1CN >> CC(C)(CCN)OC=S  -22
CC1(C)O[C@H](S)[C@H]1CN >> CC(C)(O)/C(=C/S)CN  -29
C/C=C/N.C=C=CC1SS1 >> C=C[C@H](C1SS1)[C@H](C)C=N  -154
OC#C/C(CS)=N/SC(S)S >> O=C=C=C(CS)NSC(S)S  -87
OC#C/C(CS)=N/SC(S)S >> OC#C/C(CS)=N/[SH+]C([S-])S  165
OC#C/C(CS)=N/SC(S)S >> O/C=C1\SC\C1=N/SC(S)S  -114
OC#C/C(CS)=N/SC(S)S >> OC#C/C(CS)=N/SC=S.S  55
OC#C/C(CS)=N/SC(S)S >> O=C=C/C(CS)=N/SC(S)S  -135